Lowest calculated barriers found (gas phase, electronic energies; products apart; closed-shell steps only; machine-learned potential)

Start: CC(=O)C(=O)CCC=O

| product | barrier (eV) | reaction energy (eV) | kind |
|---|---|---|---|
| CC1(O)OC=CCC1=O | 1.60 ± 0.02 | 0.08 ± 0.02 |  |
| CC(=O)C1(O)CC=CO1 | 1.95 ± 0.02 | 0.14 ± 0.02 |  |
| CC(=O)C1CCC(=O)O1 | 2.60 ± 0.02 | -0.80 ± 0.02 |  |
| CC(=O)/C(O)=C\CC=O | 3.05 ± 0.02 | 0.35 ± 0.02 | [1,3] hydrogen shift |
| CC(=O)C(=O)C/C=C/O | 3.09 ± 0.02 | 0.44 ± 0.02 | [1,3] hydrogen shift |
| C=C(O)C(=O)CCC=O | 3.22 ± 0.02 | 0.30 ± 0.02 | [1,3] hydrogen shift |


Start: C/N=C/OC1=C(Br)NCC1=N

| product | barrier (eV) | reaction energy (eV) | kind |
|---|---|---|---|
| Br.C/N=C/OC1=C=NCC1=N | 3.37 ± 0.09 | 3.26 ± 0.09 | loss of hydrogen bromide |
| C/N=C/OC1=C(N)CN=C1Br | 4.00 ± 0.03 | -0.35 ± 0.03 | [1,5] hydrogen shift |
| C/N=C/O/C(C#N)=C(\Br)NC | 4.29 ± 0.03 | 0.24 ± 0.03 |  |